Calculated reactions and barriers (electronic energies, gas phase; products apart; ±3 kJ/mol)

reactant: CC[C:1]#[C:2]C(F)/[CH:3]=C/[SH:4]
product: CC/[CH:1]=[C:2]1\[C@@H](F)[C@@H:3]1C=[S:4]
bonds: broken S4–H5; formed C1–H5, C2–C3
barrier: 169 kJ/mol
reaction energy: 22 kJ/mol

reactant: CC[C:1]#[C:2]C(F)/[CH:3]=C/[SH:4]
product: CC/[CH:1]=[C:2]1\[C@H](F)[C@@H:3]1C=[S:4]
bonds: broken S4–H5; formed C1–H5, C2–C3
barrier: 183 kJ/mol
reaction energy: 19 kJ/mol

reactant: CCC#CC(F)/[CH:1]=C/[SH:2]
product: CCC#CC(F)[CH2:1]C=[S:2]
bonds: broken S2–H3; formed C1–H3
barrier: 247 kJ/mol
reaction energy: -5 kJ/mol

reactant: CCC#C[CH:1](/C=C/[SH:3])[F:2]
product: CCC#C/[CH:1]=C/C=[S:3].[FH:2]
bonds: broken C1–F2, S3–H4; formed F2–H4
barrier: 259 kJ/mol
reaction energy: 5 kJ/mol

reactant: CC[C:1]#[C:2][CH:3](F)/C=[CH:4]/S
product: CC[C:1]1=[CH:2][C:3](F)=C[CH:4]1S
bonds: broken C3–H5; formed C1–C4, C2–H5
barrier: 298 kJ/mol
reaction energy: -145 kJ/mol

reactant: CC[C:1]#[C:2]C(F)/C=[CH:3]/S
product: CC[C:1]1=[CH:2]C(F)C=[C:3]1S
bonds: broken C3–H4; formed C1–C3, C2–H4
barrier: 316 kJ/mol
reaction energy: -135 kJ/mol